[1,3] hydrogen shift, calculated (gas phase, electronic energies; closed-shell steps only; machine-learned potential)

reaction energy, barrier in eV
C[C@@H]1O[C@@H](S)N/C1=C\O | C[C@@H]1O[C@@H]([S-])[NH2+]/C1=C\O | +1.02 ± 0.03 | 1.40 ± 0.03
C=C1NOCNB1C | CB1NCON=C1C | -0.59 ± 0.02 | 2.25 ± 0.02
C[C@@H]1[C@H]2[C@@H](O)N=C(S)[C@]21Cl | C[C@@H]1[C@H]2[C@@H](O)NC(=S)[C@]21Cl | -0.45 ± 0.03 | 1.48 ± 0.03
C=CN/C(C)=C(\C)N | C/C=N/C(C)=C(\C)N | -0.35 ± 0.02 | 2.60 ± 0.02
CC(C)=C(O)NN | CC(C)=C([O-])[NH2+]N | +0.89 ± 0.02 | 1.65 ± 0.02
C/C(=N\N)[C@@H]1PO[C@@H]1F | C/C(NN)=C1/POC1F | +0.29 ± 0.03 | 2.72 ± 0.03
CC#CC1=CC(C(N)=O)C1 | CC#CC1=CC(C(=N)O)C1 | +0.49 ± 0.03 | 1.99 ± 0.03
O=C(O)CC1=CCC1 | OC(O)=CC1=CCC1 | +0.90 ± 0.01 | 3.18 ± 0.01
CC(C)(F)C(=O)S | CC(C)(F)C(O)=S | +0.20 ± 0.02 | 1.43 ± 0.02
BC(C)=C(O)O | BC(C)C(=O)O | -0.37 ± 0.02 | 2.83 ± 0.02
COC1C=C(C)N(C)OC1=O | COC1=C(O)ON(C)C(C)=C1 | +0.87 ± 0.03 | 3.43 ± 0.03
CCC(=O)/C(=C/F)CBr | C/C=C(O)/C(=C/F)CBr | +0.42 ± 0.03 | 3.10 ± 0.03